Easiest reactions found, calculated (gas phase, electronic energies; reactants and products apart; closed-shell steps only; ±0.6 kcal/mol)

{
  "reactant": "CC1=C(Cl)NN1.CO/C=C/[SiH3]",
  "reactions_kcal_mol": [
    {
      "product": "COC(C[SiH3])N1NC(C)=C1Cl",
      "reaction_energy": -20.7,
      "barrier": 47.9,
      "type": "addition"
    }
  ]
}

{
  "reactant": "CC1=N[C@@H](N)[C@@H](C)CC1",
  "reactions_kcal_mol": [
    {
      "product": "CC1=CCC(C)C=N1.N",
      "reaction_energy": 17.2,
      "barrier": 45.8,
      "type": "loss of ammonia"
    },
    {
      "product": "CC(=N)CCC(C)C=N",
      "reaction_energy": 14.2,
      "barrier": 56.5
    },
    {
      "product": "C=C1CCC(C)C=N1.N",
      "reaction_energy": 18.2,
      "barrier": 70.5,
      "type": "loss of ammonia"
    },
    {
      "product": "CC1=NC([NH3+])[C-](C)CC1",
      "reaction_energy": 69.6,
      "barrier": 82.8,
      "type": "[1,3] hydrogen shift"
    },
    {
      "product": "CCCC/C(C)=N\\C=N",
      "reaction_energy": 15.3,
      "barrier": 100.5
    }
  ]
}